Isomers by computed energy, kJ/mol (gas phase, electronic energies; best shapes found; from a machine-learned potential, ±2 kJ/mol)

| isomer | energy |
|---|---|
| C=C[C@@](C)(O)[C@H](O)P(C)Cl | 0 |
| CP1[C@@H](Cl)OCC[C@@]1(C)O | 28 |
| C=C[C@@](C)(O)P(C)[C@H](O)Cl | 73 |

---

| isomer | energy |
|---|---|
| [O-]NCC(F)F | 0 |
| O[N-]CC(F)F | 44 |
| ONC[C-](F)F | 59 |
| [NH-]OCC(F)F | 69 |

---

| isomer | energy |
|---|---|
| C=C(C=O)SCF | 0 |
| CC(=C=O)SCF | 2 |
| CC(=C\[O-])/[S+]=C\F | 142 |

---

| isomer | energy |
|---|---|
| CC1=C(CNN=C=O)NCC1 | 0 |
| C=C1NCCC1(C)C(=O)N=N | 14 |
| C=C=NCC/C(C)=C(\O)N=N | 112 |